[3+2] cycloaddition: 25 computed examples (gas phase, electronic energies; relative to separate molecules)

(barrier; kJ/mol)
C#Cc1ccco1.C#[N+][O-] → C#CC1=C[C@H]2ON=C[C@H]2O1: 66 ± 3
C=[N+](C)[O-].COc1ccco1 → CO[C@]12OC=C[C@H]1CN(C)O2: 72 ± 3
NC=O.[N-]=[N+]=N → NC1NN=NO1: 146 ± 2
CN=[N+]=[N-].c1ccc(-c2ccco2)cc1 → CN1N=N[C@H]2C=CC(c3ccco3)=C[C@H]21: 136 ± 4
C=[N+]=[N-].CSc1ccco1 → CSC1=C[C@H]2CN=N[C@H]2O1: 97 ± 3
C=[N+](C)[O-].FC(F)(F)c1ccco1 → CN1C[C@H]2C=CO[C@@]2(C(F)(F)F)O1: 83 ± 4
C=[O+][O-].COC=O → COC1OCOO1: -4 ± 1
C=[O+][O-].c1coc(-c2cccs2)c1 → C1=C[C@H]2OOC[C@@]2(c2cccs2)O1: 9 ± 4
C#CCC=O.C#[N+][O-] → O=CCc1ccno1: 54 ± 2
C#[N+][O-].O=Cc1ccc(Cl)cc1 → O=C[C@]12C=CC(Cl)=C[C@H]1ON=C2: 96 ± 4
C#[N+][O-].Cc1ccco1 → C[C@]12C=NO[C@H]1C=CO2: 71 ± 3
C#CCc1ccco1.C#[N+][O-] → c1coc(Cc2cnoc2)c1: 62 ± 3
NC(=O)c1ccco1.O=[O+][O-] → NC(=O)C1=C[C@H]2OOO[C@H]2O1: 34 ± 4
O=Cc1cccs1.O=[O+][O-] → O=C[C@]12OOO[C@H]1C=CS2: 45 ± 7
C=[N+](C)[O-].Oc1ccco1 → CN1C[C@H]2C=C(O)O[C@H]2O1: 84 ± 3
C#[N+][O-].Sc1ccco1 → SC1=C[C@H]2C=NO[C@H]2O1: 77 ± 3
Clc1ccco1.O=[O+][O-] → Cl[C@]12OC=C[C@H]1OOO2: 24 ± 3
C#Cc1ccco1.O=[N+]([O-])O → ON1OC=C(c2ccco2)O1: 136 ± 3
FC(F)(F)c1ccco1.O=[O+][O-] → FC(F)(F)[C@]12OC=C[C@H]1OOO2: 30 ± 5
C#[N+][O-].CC(=O)CC=O → CC(=O)CC1OC=NO1: 54 ± 3
C#[N+][O-].CSC=O → CSC1OC=NO1: 83 ± 2
C#[N+][O-].Sc1ccco1 → SC1=C[C@H]2ON=C[C@H]2O1: 70 ± 3
O=[N+]([O-])O.O=[N+]([O-])c1ccco1 → O=[N+]([O-])[C@]12OC=C[C@H]1ON(O)O2: 162 ± 4
CS(=O)c1ccco1.O=[O+][O-] → CS(=O)C12OC=CC1OOO2: 25 ± 3
O=Cc1ccccc1.O=[O+][O-] → c1ccc(C2OOOO2)cc1: 83 ± 2